Calculated barriers (electronic energies, gas phase; ±3 kJ/mol)

From CCC=C=C(Cl)OC(P)S
* CC/C=C\C(=O)Cl.PC=S, barrier 101 kJ/mol
* CC/C=C/C(=O)Cl.P=CS, barrier 117 kJ/mol
* CCC=C=C(O)Cl.PC=S, barrier 186 kJ/mol
* C/C=C/C#COC(P)S.Cl, barrier 194 kJ/mol  (loss of hydrogen chloride)
* CCC=C=C(O)Cl.P=CS, barrier 210 kJ/mol

---

From CCC(F)C[B-]1(C(O)Cl)C[NH2+]1
* CCC(F)C[B-]1(C=O)C[NH2+]1.Cl, barrier 126 kJ/mol  (loss of hydrogen chloride)
* CC/C=C/[B-]1(C(O)Cl)C[NH2+]1.F, barrier 234 kJ/mol  (loss of hydrogen fluoride)
* CC[C@H](F)CCB(N)[C@H](O)Cl, barrier 241 kJ/mol
* CC[C@H](F)/C=[B-](/[NH2+]C)[C@H](O)Cl, barrier 304 kJ/mol